Lowest calculated barriers found (gas phase, electronic energies; machine-learned potential)

CB1C=C(O)C(=O)N1O
* CB(O)[C@@H]1N2C(=O)[C@]12O, reaction energy 10.7 ± 0.6 kcal/mol; Ea = 53.8 ± 2.1 kcal/mol
* C[B-]12C=C(O)C(=O)[NH+]1O2, reaction energy 11.0 ± 0.6 kcal/mol; Ea = 67.4 ± 0.6 kcal/mol
* CB1CC(=O)C(=O)N1O, reaction energy -7.0 ± 0.6 kcal/mol; Ea = 67.7 ± 0.6 kcal/mol  ([1,3] hydrogen shift)
* CB=N/C=C(/O)C(=O)O, reaction energy -14.2 ± 0.7 kcal/mol; Ea = 85.3 ± 2.1 kcal/mol


CC1(C)NOC2=C1C2
* C=C1C(=O)NC1(C)C, reaction energy -104.5 ± 0.6 kcal/mol; Ea = 13.5 ± 2.1 kcal/mol